Calculated reactions, lowest barriers found (electronic energies, gas phase; products apart, ions in contact; ±0.6 kcal/mol)

Start: C/N=C(\N)C/C(O)=N\C
  C/N=C(\N)CC(=O)NC   barrier 31.0 kcal/mol   ΔE = -15.5 kcal/mol
Start: CNC(Cl)/C(N)=C(\F)C(O)O
  C/[NH+]=C/C(N)=C(\F)C(O)O.[Cl-]   barrier 13.4 kcal/mol   ΔE = 2.9 kcal/mol
  CNC(Cl)/C(N)=C(\F)C=O.O   barrier 42.0 kcal/mol   ΔE = 3.1 kcal/mol
  CNC(Cl)C(=N)/C(F)=C/O.O   barrier 46.2 kcal/mol   ΔE = 11.4 kcal/mol
  C=N.N/C(=C\Cl)C(F)C(O)O   barrier 63.8 kcal/mol   ΔE = 17.5 kcal/mol
Start: C[Si@H](CBr)[C@](C)(O)Cl
  C=C(O)[SiH](C)CBr.Cl   barrier 33.0 kcal/mol   ΔE = 19.2 kcal/mol
  C[C@@H](O)[Si@](C)(Cl)CBr   barrier 34.6 kcal/mol   ΔE = -34.6 kcal/mol
  CC(=O)[SiH](C)CBr.Cl   barrier 35.8 kcal/mol   ΔE = 12.9 kcal/mol
  CC(O)(Cl)[Si](C)(C)Br   barrier 54.6 kcal/mol   ΔE = -40.7 kcal/mol
  C/C(O)=[Si](/C)CBr.Cl   barrier 54.7 kcal/mol   ΔE = 44.1 kcal/mol
  CC[Si@H](Br)[C@](C)(O)Cl   barrier 58.0 kcal/mol   ΔE = -25.5 kcal/mol
  C[Si@H](Br)C[C@](C)(O)Cl   barrier 60.2 kcal/mol   ΔE = -33.6 kcal/mol